[R]CC(N)(O)CCO (loss of ammonia): calculated barriers against R (gas phase, electronic energies; products apart; lowest routes found; ±0.6 kcal/mol)

R = chloromethyl: NC(O)(CCO)CCCl → N.O=C(CCO)CCCl

R,barrier relative to R = H / kcal/mol,reaction energy / kcal/mol
chloromethyl,1.1,7.8
methylthio,1.6,7.3
phenyl,0.8,7.5
trifluoromethoxy,3.2,9.0
H,0.0,5.3
(R = H: 37.1 kcal/mol)